Computed barriers for different R in [R][SiH2]Cl with borane (gas phase, no zero-point energy; reactants and products apart; lowest routes found; from a machine-learned potential)

R = fluoro: B.F[SiH2]Cl → BCl.F[SiH3]

barrier, reaction energy (kcal/mol)
fluoro: 7.8 ± 0.3, +1.2 ± 0.3
cyano: 12.3 ± 0.4, -3.3 ± 0.3
aminomethyl: 10.3 ± 0.4, +0.7 ± 0.3
nitro: 9.4 ± 0.4, -1.6 ± 0.4
H: 10.8 ± 0.2, -2.3 ± 0.2
propargyl: 11.4 ± 0.4, +0.1 ± 0.4